Easiest reactions found, calculated (gas phase, no zero-point energy; products apart; ±0.6 kcal/mol)

Reactions of N/C(O)=C(\N)CC(S)Br
  Br.N/C(O)=C(\N)CC=S   activation energy 33.0 kcal/mol, ΔE = +18.3 kcal/mol  (loss of hydrogen bromide)
  N/C(CC(S)Br)=C(\[NH3+])[O-]   activation energy 38.7 kcal/mol, ΔE = +15.5 kcal/mol  ([1,3] hydrogen shift)
  Br.N/C(O)=C(N)/C=C\S   activation energy 40.9 kcal/mol, ΔE = +15.7 kcal/mol  (loss of hydrogen bromide)
  NC(=O)[C@H](N)C[C@H](S)Br   activation energy 49.0 kcal/mol, ΔE = -21.7 kcal/mol  ([1,3] hydrogen shift)
  C=C(N)C(N)=O.SCBr   activation energy 52.7 kcal/mol, ΔE = -1.4 kcal/mol
  N/C(O)=C(\N)C(Br)CS   activation energy 59.5 kcal/mol, ΔE = -1.6 kcal/mol
  N=C=C(N)CC(S)Br.O   activation energy 69.6 kcal/mol, ΔE = +29.0 kcal/mol  (loss of water)
  C/C(N)=C(/N)O.S=CBr   activation energy 77.8 kcal/mol, ΔE = +24.5 kcal/mol